Ring closure (ring of 4): 6 computed examples (electronic energies, gas phase; closed-shell steps only; ±0.6 kcal/mol)

(reaction energy; kcal/mol)
CCCSC(=S)C#CC=O>>CCCSC1=C=C(C=O)S1  55.2
C=C(C=C=CN)OC>>COC1=C/C(=C/N)C1  -6.1
C=C(C#CCCl)SC>>C=C1[C-]=C(CCl)[S+]1C  53.3
C=Cc1cnc[nH]1>>C1=NC2CC=C2N1  48.3
C/C=C(/O)C(=N)N=C=S>>CC1NC(N=C=S)=C1O  21.7
CC#C/C=[NH+]/CN>>CC#CC1NC[NH2+]1  24.3